Calculated reactions (gas phase, no zero-point energy; closed-shell steps only)

reaction, barrier (kJ/mol)
CCSC(F)=C=NC=S>>C[C@@H]1S[C@]2(F)SC=N[C@H]12  161 ± 3
CCSC(F)=C=NC=S>>CCSS/C=N\C#CF  169 ± 3
CCSC(F)=C=NC=S>>FC1=C(/N=C\S)CCS1  170 ± 3
CCSC(F)=C=NC=S>>C=C.FC(=S)/C=N\C=S  177 ± 3
CCSC(F)=C=NC=S>>CCSc1scnc1F  202 ± 3
CCSC(F)=C=NC=S>>CC/C(=N/C=S)C(F)=S  292 ± 9
Nc1ccc(C(C[SiH3])CC=O)cc1>>NC1=C[C@@H]2C(=O)C[C@H](C[SiH3])C2=CC1  332 ± 4
Nc1ccc(C(C[SiH3])CC=O)cc1>>N=C1C=CC(C(C[SiH3])CC=O)=CC1  355 ± 4
CN(C)C/N=C(/[O-])CC#N>>CC#N.CN(C)/C=N\[C-]=O  177 ± 3